Isomers by computed energy, kJ/mol (electronic energies, gas phase; best shapes found; from a machine-learned potential)

C=C1CCC[C@@H]2OC=C[C@H]12 < C=C1O[C@@H]2C/C(=C\C)[C@H]1C2 < C=C1O[C@@H]2C/C(=C/C)[C@H]1C2 < C=C(CC)C1C=COC1=C < C=C=C(CC=O)C(=C)CC
0, 15 ± 2, 18 ± 2, 66 ± 2, 122 ± 2

CCN(C)C(=S)C=O < CNCCC(=S)C=O < C=NCC/C(S)=C\O < CN1CCC1(S)C=O < C[NH+]1CCC1([S-])C=O < C[NH+]1CCC1(S)[C-]=O
0, 61 ± 2, 67 ± 2, 88 ± 2, 111 ± 2, 279 ± 2

CC[C@H](N)[C@@](F)(C=O)C(=O)Br < C[C@@H](C(=O)Br)[C@H](N)/C(F)=C\O < C[C@@H]1[C@H](N)[C@@](F)(C=O)[C@]1(O)Br
0, 5 ± 3, 49 ± 3

CC(C)C(N)(S)SS < C[C@@H](SS)[C@@](C)(N)S < CC(C)C([NH3+])([S-])SS
0, 2 ± 2, 62 ± 2

CC1(CCO)CCCO1 < CC(CCO)CCC=O < C=CCC(C)(O)CCO < C/C(=C\CO)CCCO < C=C(CCO)CCCO < C/C(=C\CCO)CCO
0, 22 ± 2, 38 ± 2, 62 ± 2, 63 ± 2, 64 ± 2

CC1=CCCOCB1 < C/C=C\C1BCOC1 < C[C@@H]1B2COCC[C@@H]21
0, 20 ± 2, 92 ± 2

CN(C)C1=NNCC1 < CN(C)C1CCN=N1 < C=CC(N=N)N(C)C < C[N+](C)=C1CC[N-]N1 < CN(C)C1=CC[NH2+][N-]1 < CN(C)[C@@]12C[C@@H]1NN2
0, 34 ± 2, 121 ± 2, 134 ± 2, 164 ± 2, 211 ± 2

CC[C@@H]1[SiH2][C@@H](C)O[C@@]1(C)O < CC[C@@H]([SiH2][C@H](C)O)C(C)=O < CC/C([SiH2]C(C)O)=C(/C)O
0, 9 ± 3, 49 ± 3

NCC1=POCC1(N)Cl < NC/C(=C(\N)Cl)P1CO1 < N=C(Cl)C(CN)P1CO1 < NC/C(=P/C=O)C(N)Cl < N=C(Cl)/C(CN)=P\CO
0, 79 ± 3, 80 ± 3, 111 ± 3, 124 ± 3

C=C[C@@]12CN[C@]1(C)ON2 < C=C(NCC#CC)ON < C=C=C1CNC1(C)ON < C=C[C@@]12CN1[C@@]2(C)ON
0, 22 ± 3, 38 ± 3, 62 ± 3